Easiest reactions found, calculated (gas phase, electronic energies; products apart; closed-shell steps only; from a machine-learned potential, ±3 kJ/mol)

reactant: CC/C(NC)=C(\P)SC
product: CCC(=C=P)NC.CS
barrier: 249 kJ/mol
reaction energy: 140 kJ/mol

reactant: CC/C(NC)=C(\P)SC
product: CC/C(=[NH+]\C)C(C)(P)[S-]
barrier: 270 kJ/mol
reaction energy: 33 kJ/mol

reactant: CC/C(NC)=C(\P)SC
product: CCC(NC)C(=P)SC
barrier: 273 kJ/mol
reaction energy: 33 kJ/mol

reactant: CC/C(NC)=C(\P)SC
product: C.C=C(NC)C(=P)SC
barrier: 328 kJ/mol
reaction energy: 72 kJ/mol

reactant: CC/C(NC)=C(\P)SC
product: CNC1(C(P)SC)CC1
barrier: 345 kJ/mol
reaction energy: 75 kJ/mol

reactant: C[C@H](CF)O[C@@H]1[BH2-][NH2+]1
product: C[C@H](CF)O[C@@H]1BN1.[H][H]
barrier: 209 kJ/mol
reaction energy: 120 kJ/mol

reactant: C[C@H](CF)O[C@@H]1[BH2-][NH2+]1
product: CC(O)CF.[BH2-]1C=[NH+]1
barrier: 214 kJ/mol
reaction energy: 122 kJ/mol

reactant: C[C@H](CF)O[C@@H]1[BH2-][NH2+]1
product: [BH3-]/[NH+]=C/OC(C)CF
barrier: 216 kJ/mol
reaction energy: -8 kJ/mol

reactant: C[C@H](CF)O[C@@H]1[BH2-][NH2+]1
product: C[C@@H]1[C@@H](F)[BH2-][O+]1CN
barrier: 248 kJ/mol
reaction energy: 10 kJ/mol

reactant: C[C@H](CF)O[C@@H]1[BH2-][NH2+]1
product: C=C(C)OC1[BH2-][NH2+]1.F
barrier: 278 kJ/mol
reaction energy: 39 kJ/mol